Easiest reactions found, calculated (gas phase, electronic energies; relative to separate molecules; products apart, ions in contact)

Start: CS/C=C/C=O
1. CSC1C=CO1; ΔE = 30.2 ± 0.4 kcal/mol, activation energy 45.9 ± 0.4 kcal/mol  (ring closure (ring of 4))
2. O/C=C\C1CS1; ΔE = 10.2 ± 0.4 kcal/mol, activation energy 64.9 ± 0.4 kcal/mol
3. CSC=C=CO; ΔE = 26.2 ± 0.4 kcal/mol, activation energy 72.2 ± 0.4 kcal/mol  ([1,3] hydrogen shift)
4. C=[S+]C/C=C\[O-]; ΔE = 47.4 ± 0.4 kcal/mol, activation energy 78.7 ± 2.0 kcal/mol  ([1,3] hydrogen shift)
5. C=[S+][CH-]CC=O; ΔE = 38.6 ± 0.4 kcal/mol, activation energy 89.0 ± 2.0 kcal/mol  ([1,4] hydrogen shift)
6. C=CSC.[C-]#[O+]; ΔE = 5.9 ± 0.4 kcal/mol, activation energy 92.7 ± 0.4 kcal/mol  (loss of carbon monoxide)

---

Start: C=[N+](C)[O-].NCc1cccs1
1. CN1C[C@@]2(CN)SC=C[C@H]2O1; ΔE = -14.3 ± 0.8 kcal/mol, activation energy 21.2 ± 0.8 kcal/mol  ([3+2] cycloaddition)
2. NCc1cccs1.[CH]N(C)O; ΔE = 28.9 ± 0.8 kcal/mol, activation energy 26.7 ± 0.8 kcal/mol
3. CN1C[S+]2C(CN)=C[CH-]C2O1; ΔE = 40.2 ± 0.9 kcal/mol, activation energy 44.4 ± 0.8 kcal/mol  ([3+2] cycloaddition)
4. CN1CS/C=C\C=C(/CN)O1; ΔE = 27.1 ± 0.8 kcal/mol, activation energy 66.8 ± 0.8 kcal/mol

---

Start: C=C1C2=NC12Br.NN1PC1F
1. CC1=C(P2C(F)N2N)N=C1Br; ΔE = -57.3 ± 0.8 kcal/mol, activation energy 28.0 ± 2.1 kcal/mol
2. CC1=C2[N-]C12Br.N[N+]1=PC1F; ΔE = 21.5 ± 2.1 kcal/mol, activation energy 30.6 ± 2.1 kcal/mol  (hydrogen transfer between molecules)

---

Start: Br.O=C/C=C\Oc1ccccc1
1. O=CCC(Br)Oc1ccccc1; ΔE = -17.8 ± 0.8 kcal/mol, activation energy 24.8 ± 0.8 kcal/mol  (addition)
2. O=C/C=C\OC1(Br)C=CCC=C1; ΔE = 13.9 ± 0.9 kcal/mol, activation energy 31.2 ± 0.9 kcal/mol  (addition)
3. O=C/C=C\OC1=CC(Br)CC=C1; ΔE = 11.2 ± 0.9 kcal/mol, activation energy 38.3 ± 0.9 kcal/mol  (addition)
4. O=C/C=C\OC1=CC=CC(Br)C1; ΔE = 10.5 ± 0.9 kcal/mol, activation energy 40.7 ± 0.9 kcal/mol  (addition)
5. O=C/C=C\OC1=CC=CCC1Br; ΔE = 11.4 ± 0.9 kcal/mol, activation energy 44.8 ± 0.9 kcal/mol  (addition)
6. O=C/C=C\OC1=CCC(Br)C=C1; ΔE = 12.0 ± 0.9 kcal/mol, activation energy 45.3 ± 0.9 kcal/mol  (addition)
7. O=C/C=C\O[C@@H]1C=CC=C[C@H]1Br; ΔE = 15.2 ± 0.9 kcal/mol, activation energy 50.4 ± 0.9 kcal/mol  (addition)